Retro-[2+2] cycloaddition, calculated barrier and reaction energy (gas phase, electronic energies; products apart; closed-shell steps only)

(barrier, reaction energy; kcal/mol)
N#CC1NOC1=O → N#CC=N.O=C=O: 32.3 ± 0.6, -54.7 ± 0.5
CC1CC/C1=N\C=O → C=C.CC=C=NC=O: 53.6 ± 0.6, 35.1 ± 0.6
FC(F)COC(=S)CC1CCC1 → C=C.C=CCC(=S)OCC(F)F: 68.3 ± 2.2, 24.0 ± 0.8
CN1COC1(F)Br → C=NC.O=C(F)Br: 34.2 ± 0.5, -0.8 ± 0.5
CC1(O)CNC1=O → C=C(C)O.N=C=O: 50.8 ± 0.5, 4.5 ± 0.5
CC1CC=N1 → C#N.C=CC: 52.8 ± 2.0, 1.2 ± 0.3
CN1COC1(F)Br → C/N=C(/F)Br.C=O: 55.6 ± 0.5, 10.5 ± 0.5
C=C1CC(=S)O1 → C=C=O.C=C=S: 52.0 ± 2.0, 20.7 ± 0.4
C=C1CC(=S)O1 → C=C=C.O=C=S: 50.4 ± 0.5, -5.7 ± 0.4
C=C1CC/C1=C/C(=O)F → C=C.C=C=C=CC(=O)F: 74.4 ± 0.6, 45.5 ± 0.7